Calculated reactions (gas phase, no zero-point energy; reactants and products apart; closed-shell steps only; from a machine-learned potential)

N#C[N:1](C=[O:2])[CH2:3][OH:4] → N#C/[N:1]=C/[OH:2].[CH2:3]=[O:4] (loss of formaldehyde): broken N1-C3, O4-H5; formed O2-H5; reaction energy 103 ± 2 kJ/mol; barrier 123 ± 2 kJ/mol

O=C[N:2](C#[N:1])[CH2:3][OH:4] → O=C[N:2]=C=[NH:1].[CH2:3]=[O:4] (loss of formaldehyde): broken N2-C3, O4-H5; formed N1-H5; reaction energy 116 ± 2 kJ/mol; barrier 192 ± 2 kJ/mol

N#C[N:1](C=[O:2])[CH2:3]O → N#C/[N:1]=C/[O:2][CH2:3]O ([1,3] shift of a group): broken N1-C3; formed O2-C3; reaction energy 44 ± 2 kJ/mol; barrier 217 ± 2 kJ/mol

O=[CH:3][N:2](C#[N:1])CO → OC[N:2]=C=[NH:1].[O+]#[C-:3] (loss of carbon monoxide): broken N2-C3, C3-H4; formed N1-H4; reaction energy 56 ± 2 kJ/mol; barrier 240 ± 2 kJ/mol

N#C[N:1]([CH:2]=O)[CH2:3][OH:4] → N#C[N:1]=[CH2:3].O=[CH:2][OH:4] (loss of formic acid): broken N1-C2, C3-O4; formed C2-O4; reaction energy 65 ± 2 kJ/mol; barrier 251 ± 2 kJ/mol

N#CN(C[OH:3])[CH:1]=[O:2] → N#CN1C[O:3][CH:1]1[OH:2] (rearrangement): broken O3-H4; formed C1-O3, O2-H4; reaction energy 99 ± 2 kJ/mol; barrier 290 ± 2 kJ/mol

C1CC(=[S:3])[NH:4]C1.SN/[CH:2]=C\[OH:1] → C1CC([SH:3])=[N:4]C1.SN[CH2:2]C=[O:1] (exchange): broken O1-H5, N4-H6; formed C2-H6, H5-S3; reaction energy 17 ± 3 kJ/mol; barrier 122 ± 3 kJ/mol

O/C=C\[NH:1]S.S=[C:2]1CCC[NH:3]1 → O/C=C\[N:1](S)[C:2]1([S-])CCC[NH2+:3]1 (addition): broken N1-H4; formed N1-C2, H4-N3; reaction energy 47 ± 3 kJ/mol; barrier 194 ± 3 kJ/mol

C[C@H:1]([C@@H]1CCC(=O)C1)[CH2:2][F:3] → C[C:1](C1CCC(=O)C1)=[CH2:2].[FH:3] (loss of hydrogen fluoride): broken C1-H4, C2-F3; formed F3-H4; reaction energy 47 ± 3 kJ/mol; barrier 266 ± 3 kJ/mol

C[C@@H](CF)[C@H]1CC(=[O:2])[CH2:1]C1 → C[C@@H](CF)[C@H]1CC([OH:2])=[CH:1]C1 ([1,3] hydrogen shift): broken C1-H3; formed O2-H3; reaction energy 53 ± 3 kJ/mol; barrier 323 ± 3 kJ/mol

C[C@@H](CF)[C@@H:1]1CC[C:2](=O)[CH2:3]1 → CC(CF)[C:1](CC[CH:2]=O)=[CH2:3] (rearrangement): broken C1-H4, C2-C3; formed C2-H4; reaction energy 97 ± 3 kJ/mol; barrier 360 ± 3 kJ/mol

C[C@@H](CF)[C@@H:1]1[CH2:2]CC(=[O:3])[CH2:4]1 → CC(CF)/[CH:1]=[CH:2]/CC([OH:3])=[CH2:4] (rearrangement): broken C1-C4, C2-H5; formed O3-H5; reaction energy 116 ± 3 kJ/mol; barrier 385 ± 9 kJ/mol

C[C@@H](CF)[C@H]1C[C:3](=O)[CH2:2][CH2:1]1 → C[C@@H](CF)[C@@H](C[CH:3]=O)[CH:1]=[CH2:2] (rearrangement): broken C1-H4, C2-C3; formed C3-H4; reaction energy 108 ± 3 kJ/mol; barrier 385 ± 3 kJ/mol

C[C@H](CF)[C@@H:1]1CC(=[O:4])[CH2:3][CH2:2]1 → CC(CF)[C:1](CC(=[CH2:3])[OH:4])=[CH2:2] (rearrangement): broken C1-H5, C2-C3; formed O4-H5; reaction energy 119 ± 3 kJ/mol; barrier 397 ± 9 kJ/mol

C[C+:2]([CH3:1])[B:3](O)O → C[CH+:2][CH2:1][B:3](O)O (rearrangement): broken C1-H4, C2-B3; formed C1-B3, C2-H4; reaction energy -34 ± 2 kJ/mol; barrier 55 ± 2 kJ/mol

C[C+:1](C)[B:2](O)[OH:3] → C[CH:1](C)/[O+:3]=[B:2]\O (rearrangement): broken C1-B2, O3-H4; formed C1-O3, C1-H4; reaction energy -1 ± 2 kJ/mol; barrier 312 ± 2 kJ/mol

c1ncc(S([CH3:1])=[O:2])s1 → c1ncc([S+]([CH2-:1])[OH:2])s1 ([1,3] hydrogen shift): broken C1-H3; formed O2-H3; reaction energy 116 ± 2 kJ/mol; barrier 212 ± 2 kJ/mol

CS(c1cn[cH:1]s1)=[O:2] → C[S+]1C2=C[N-][CH:1](S2)[O:2]1 (ring closure (ring of 5)): formed C1-O2; reaction energy 236 ± 2 kJ/mol; barrier 271 ± 2 kJ/mol

CS(c1scn[cH:1]1)=[O:2] → C[S+]1[C-]2SC=N[CH:1]2[O:2]1 (ring closure (ring of 4)): formed C1-O2; reaction energy 271 ± 2 kJ/mol; barrier 285 ± 2 kJ/mol

CS(=O)c1c[n:2][cH:1]s1 → CS(=O)c1c[nH+:2][c-:1]s1 ([1,2] hydrogen shift): broken C1-H3; formed N2-H3; reaction energy 115 ± 2 kJ/mol; barrier 322 ± 2 kJ/mol

O=S([c:1]1cn[cH:2]s1)[CH3:3] → O=S1[C:1]2(C=N[CH2:2]S2)[CH2:3]1 (rearrangement): broken C3-H4; formed C1-C3, C2-H4; reaction energy 69 ± 2 kJ/mol; barrier 341 ± 3 kJ/mol

CS([c:1]1cnc[s:2]1)=[O:3] → C[s+]1[c-:1]cnc[s:2][o:3]1 ([1,3] shift of a group): broken C1-S2; formed S2-O3; reaction energy 305 ± 2 kJ/mol; barrier 365 ± 3 kJ/mol

C[C@H](O[SiH3:3])[C@@H](C)[CH:2]=[CH2:1] → C[C@@H]1O[SiH2:3][C@H:2]([CH3:1])[C@@H]1C (rearrangement): broken Si3-H4; formed C1-H4, C2-Si3; reaction energy -98 ± 2 kJ/mol; barrier 214 ± 2 kJ/mol

C[C@H](O[SiH3:3])[C@@H](C)[CH:2]=[CH2:1] → C[C@@H]1O[SiH2:3][CH2:1][CH2:2][C@@H]1C (rearrangement): broken Si3-H4; formed C1-Si3, C2-H4; reaction energy -118 ± 2 kJ/mol; barrier 216 ± 2 kJ/mol

C[C@@H:2](C=[CH2:1])[C@@H:3](O[SiH3])[CH3:4] → C/[CH:2]=C/[CH3:1].[SiH3]O[CH:3]=[CH2:4] (fragmentation): broken C2-C3, C4-H5; formed C1-H5; reaction energy 93 ± 2 kJ/mol; barrier 256 ± 2 kJ/mol

C=C[C@H:1](C)[C@H:2](C)[O:3][SiH3] → C=C/[C:1](C)=[CH:2]\C.[SiH3][OH:3] (fragmentation): broken C1-H4, C2-O3; formed O3-H4; reaction energy 42 ± 2 kJ/mol; barrier 269 ± 2 kJ/mol

C=C[C@H](C)[C@H:1]([CH3:2])[O:3][SiH3] → C=CC(C)[CH:1]=[CH2:2].[SiH3][OH:3] (fragmentation): broken C1-O3, C2-H4; formed O3-H4; reaction energy 71 ± 2 kJ/mol; barrier 271 ± 2 kJ/mol

C[C@@H]([CH:2]=[CH2:1])[C@H:3](C)O[SiH3] → C[C@H]1[C@H:2]([CH3:1])[C:3]1(C)O[SiH3] (rearrangement): broken C3-H4; formed C1-H4, C2-C3; reaction energy 19 ± 2 kJ/mol; barrier 318 ± 9 kJ/mol

C[C@@:1]1([N:2]=[NH:3])[C@@H](F)[C@H](F)[C@@H]2[CH2:4][C@@H:5]21 → C[C:1]1=[CH:5][C@@H]([CH3:4])[C@@H](F)[C@@H]1F.[N:2]#[N:3] (loss of nitrogen): broken C1-N2, N3-H6, C4-C5; formed C4-H6; reaction energy -255 ± 3 kJ/mol; barrier 168 ± 3 kJ/mol

CC(=[NH:1])[CH:2](C)OCCS → C/C([NH2:1])=[C:2](/C)OCCS ([1,3] hydrogen shift): broken C2-H3; formed N1-H3; reaction energy 17 ± 3 kJ/mol; barrier 291 ± 3 kJ/mol

CC(=N)C(C)O[CH2:1][CH2:2][SH:3] → CC(=N)C(C)O[CH:1]=[CH2:2].[SH2:3] (loss of hydrogen sulfide): broken C1-H4, C2-S3; formed S3-H4; reaction energy 74 ± 3 kJ/mol; barrier 324 ± 3 kJ/mol

CC(=N)C(C)O[CH2:1][CH2:2][SH:3] → CC(=N)C(C)O[CH3:1].[CH2:2]=[S:3] (fragmentation): broken C1-C2, S3-H4; formed C1-H4; reaction energy 119 ± 3 kJ/mol; barrier 337 ± 3 kJ/mol

CC(OCCS)[C:2]([CH3:1])=[NH:3] → CC(OCCS)[C:2]#[N:3].[CH4:1] (loss of methane): broken C1-C2, N3-H4; formed C1-H4; reaction energy 27 ± 3 kJ/mol; barrier 423 ± 3 kJ/mol

Cn1cccn1.O=C[S:1][CH:2]1C[NH:3]1 → C1[CH:2]=[N:3]1.Cn1cccn1.O=C[SH:1] (fragmentation): broken S1-C2, N3-H4; formed S1-H4; reaction energy 130 ± 4 kJ/mol; barrier 167 ± 4 kJ/mol

Cn1nc[cH:3][cH:2]1.O=CSC1C[NH:1]1 → CN1N=C[CH2:3][C@@H:2]1[N:1]1C[C@@H]1SC=O (addition): broken N1-H4; formed N1-C2, H4-C3; reaction energy 20 ± 4 kJ/mol; barrier 260 ± 4 kJ/mol

Cn1nc[cH:3][cH:2]1.O=CSC1C[NH:1]1 → CN1N=C[C@@H:3]([N:1]2C[C@@H]2SC=O)[CH2:2]1 (addition): broken N1-H4; formed N1-C3, H4-C2; reaction energy 40 ± 4 kJ/mol; barrier 277 ± 4 kJ/mol

Cn1[cH:2]cc[n:3]1.O=CSC1N[CH2:1]1 → CN1[C@@H:2]([C@H:1]2N[C@H]2SC=O)C=C[NH:3]1 (addition): broken C1-H4; formed C1-C2, H4-N3; reaction energy 73 ± 4 kJ/mol; barrier 328 ± 4 kJ/mol

CC(N)=[C:2]=C(C=[CH2:1])CN → C/C(N)=[C:2]1/C(CN)=C[CH2:1]1 (ring closure (ring of 4)): formed C1-C2; reaction energy -36 ± 3 kJ/mol; barrier 165 ± 3 kJ/mol

C=C[C:1](=C=[C:2](C)N)[CH2:3][NH2:4] → C=C[C:1]#C[CH:2](C)N.[CH2:3]=[NH:4] (fragmentation): broken C1-C3, N4-H5; formed C2-H5; reaction energy 117 ± 3 kJ/mol; barrier 232 ± 3 kJ/mol

C=CC(CN)=[C:1]=C(N)[CH3:2] → C=C/C(CN)=[CH:1]\C(N)=[CH2:2] ([1,3] hydrogen shift): broken C2-H3; formed C1-H3; reaction energy -51 ± 3 kJ/mol; barrier 252 ± 3 kJ/mol

NCC(=C=[C:2](N)[CH3:3])C=[CH2:1] → NC/C(C#[C:2]N)=C/[CH2:1][CH3:3] ([1,5] shift of a group): broken C2-C3; formed C1-C3; reaction energy 21 ± 3 kJ/mol; barrier 338 ± 3 kJ/mol

C([CH2:1][Cl:4])(=[NH:2])[NH2:3] → C1(=[NH:3])[CH2:1][NH:2]1.[ClH:4] (loss of hydrogen chloride): broken C1-Cl4, N3-H5; formed C1-N2, Cl4-H5; reaction energy 202 ± 1 kJ/mol; barrier 224 ± 2 kJ/mol

NC([CH2:1]Cl)=[NH:2] → NC(=[CH:1]Cl)[NH2:2] ([1,3] hydrogen shift): broken C1-H3; formed N2-H3; reaction energy 29 ± 1 kJ/mol; barrier 248 ± 1 kJ/mol

ClC[C:1](=[NH:2])[NH2:3] → ClC[C:1]#[N:2].[NH3:3] (loss of ammonia): broken C1-N3, N2-H4; formed N3-H4; reaction energy 61 ± 2 kJ/mol; barrier 275 ± 1 kJ/mol

NC([CH2:1][Cl:3])=[NH:2] → NC(=[CH2:1])[NH:2][Cl:3] ([1,3] shift of a group): broken C1-Cl3; formed N2-Cl3; reaction energy 151 ± 1 kJ/mol; barrier 302 ± 9 kJ/mol

N=C([CH2:1]Cl)[NH2:2] → [NH-]/C(=[CH:1]/Cl)[NH3+:2] ([1,3] hydrogen shift): broken C1-H3; formed N2-H3; reaction energy 207 ± 1 kJ/mol; barrier 316 ± 1 kJ/mol

N=[C:2]([CH2:1]Cl)[NH2:3] → Cl[CH3:1].N=[C:2]=[NH:3] (loss of chloromethane): broken C1-C2, N3-H4; formed C1-H4; reaction energy 91 ± 2 kJ/mol; barrier 405 ± 2 kJ/mol

CC/C(F)=C(\C)[C:1]1(C)[CH2:2][C:3]1=O → CC/C(F)=C(\C)[CH:1](C)[CH:2]=[C:3]=O (rearrangement): broken C1-C3, C2-H4; formed C1-H4; reaction energy -74 ± 3 kJ/mol; barrier 223 ± 3 kJ/mol

C/C(C1(C)CC1=O)=[C:2](\[CH2:1]C)[F:3] → CC(C1(C)CC1=O)=[C:2]=[CH:1]C.[FH:3] (loss of hydrogen fluoride): broken C1-H4, C2-F3; formed F3-H4; reaction energy 101 ± 3 kJ/mol; barrier 300 ± 3 kJ/mol